Calculated relative energies of isomers, kJ/mol (gas phase, no zero-point energy; best shapes found; machine-learned potential, ±2 kJ/mol)

isomer,energy
NN1CCCC(O)C1=O,0
NOC1=NCCCC1O,140
CCC/N=C(\C=O)ON,210
C=C[C@H](O)[C@@H](N=C)ON,278

isomer,energy
CO/N=C/C(C)=O,0
C/C([O-])=C/[N+](C)=O,8
C=[N+]([O-])/C=C(/C)O,23
CO/C(C)=C\N=O,93
C=[N+](O)/C=C(/C)[O-],102
CC([O-])=C=[N+](C)O,117

isomer,energy
CP1CC=C/C1=C/N,0
CP1=CC=CC=1CN,23
CC1C=CC(CN)=P1,33
CC1(CN)C=CC=P1,42
CP1CC=CC12CN2,90
CP1C=CCC12CN2,96
C=P1=C(CN)C=CC1,198
C=P1=CC=CC1CN,199

isomer,energy
C/C=C(S)\C(C)=C\N,0
C=C/C(S)=C(/C)CN,31
C=C[C@H](S)[C@]1(C)CN1,78
C[C-]1C[NH2+]CC=C1S,184

isomer,energy
C=NC[N+](C)=[SiH-],0
C=NCN1C[SiH2]1,35
C=[N+]=CN(C)[SiH2-],72
[CH]NC[N+](C)=[SiH-],148

isomer,energy
CCN1C(C)P1Cl,0
C/C=N/C(C)PCl,9
C=CNC(C)PCl,39

isomer,energy
CO[C@]1(ON)OCC(=N)[C@@H]1C,0
CCC1(OC)OCC(=N)NO1,1
CCC(OC)(ON)OCC#N,27

isomer,energy
CN1[C]C(N)P(C)C1,0
CPCN(C)C#CN,65
CPCN(C)[C]C=N,90

isomer,energy
CC(=O)NC(C)CO,0
CC(=O)OCC(C)N,10
C[C@H]1CO[C@](C)(O)N1,44
C/C(O)=N/C(C)CO,56
C=C(O)NC(C)CO,107

isomer,energy
O=C(F)OC(=O)C1C=N1,0
O=C=C/C=N/OC(=O)F,52
O=C=CC(N=O)C(=O)F,143